Computed activation energies (electronic energies, gas phase; closed-shell steps only)

C/[CH:4]=C/[CH2:3][S:2]C(N)=[CH2:1] → C[CH:4](C=[CH2:3])[CH2:1]C(N)=[S:2] ([3,3] sigmatropic shift): broken S2–C3; formed C1–C4; activation energy 20.9 ± 0.6 kcal/mol

C/[CH:4]=[CH:3]/CSC(=[CH2:1])[NH2:2] → C[CH2:4][CH:3]1CSC(=[NH:2])[CH2:1]1 (rearrangement): broken N2–H5; formed C1–C3, C4–H5; activation energy 45.8 ± 0.6 kcal/mol

C/C=[CH:4]/[CH2:3][S:2]C(N)=[CH2:1] → CC=[C:4]=[CH2:3].NC([CH3:1])=[S:2] (fragmentation): broken S2–C3, C4–H5; formed C1–H5; activation energy 52.9 ± 0.6 kcal/mol

C/C=C/CSC(=[CH2:1])[NH2:2] → C/C=C/CSC([CH3:1])=[NH:2] ([1,3] hydrogen shift): broken N2–H3; formed C1–H3; activation energy 59.1 ± 0.6 kcal/mol

* * *

N=C=[C:2]=CC=[CH2:1] → N=C=[C:2]1C=C[CH2:1]1 (ring closure (ring of 4)): formed C1–C2; activation energy 38.2 ± 0.4 kcal/mol

C(=[C:3]=C[CH:2]=[CH2:1])=[NH:4] → C([C:3]1=C[CH:2]1[CH3:1])#[N:4] (rearrangement): broken N4–H5; formed C1–H5, C2–C3; activation energy 48.5 ± 0.4 kcal/mol

C(=C=[NH:2])=CC=[CH2:1] → C1#C[NH:2][CH2:1]C=C1 (ring closure (ring of 6)): formed C1–N2; activation energy 52.5 ± 0.5 kcal/mol

C=CC=[C:1]=C=[NH:2] → C=C/C=[CH:1]/C#[N:2] (rearrangement): broken N2–H3; formed C1–H3; activation energy 69.4 ± 0.4 kcal/mol

N=[C:4]=C=[CH:3][CH:2]=[CH2:1] → N=[CH:4]C#[CH:3].[CH:1]#[CH:2] (loss of acetylene): broken C1–H5, C2–C3; formed C4–H5; activation energy 73.1 ± 0.4 kcal/mol

* * *

CCC(F)C/[C:1](C)=C/[SH:2] → CC[C@@H](F)C[C@H:1](C)C=[S:2] (rearrangement): broken S2–H3; formed C1–H3; activation energy 48.8 ± 0.6 kcal/mol

CCC(F)C/[C:1](C)=[CH:2]/[SH:3] → CC[C@@H](F)C[C@@:1]1(C)[CH2:2][S:3]1 (rearrangement): broken S3–H4; formed C1–S3, C2–H4; activation energy 52.7 ± 2.1 kcal/mol

CC[CH:1]([F:2])[CH2:3]/C(C)=C/S → CC/[CH:1]=[CH:3]/C(C)=C/S.[FH:2] (loss of hydrogen fluoride): broken C1–F2, C3–H4; formed F2–H4; activation energy 61.7 ± 0.6 kcal/mol

C/C([CH2:3][CH:2](F)[CH2:1]C)=[CH:4]\S → C/[CH:1]=[CH:2]\F.CC(=[CH2:3])[CH2:4]S (fragmentation): broken C1–H5, C2–C3; formed C4–H5; activation energy 66.4 ± 0.6 kcal/mol

* * *

NC1=C(F)[CH2:1][CH2:2]1 → NC(C(F)=[CH2:1])=[CH2:2] (ring opening): broken C1–C2; activation energy 35.0 ± 0.4 kcal/mol

C1[C:3]([F:4])=[C:2]([NH2:1])[CH2:5]1 → C1[C:3](=[C:2]=[NH:1])[CH2:5]1.[FH:4] (loss of hydrogen fluoride): broken N1–H6, C2–C5, C3–F4; formed C3–C5, F4–H6; activation energy 76.2 ± 0.4 kcal/mol

N[C:1]1=[C:2](F)[CH2:3]C1 → N[C@:1]12C[C@H:3]1[C@@H:2]2F (rearrangement): broken C3–H4; formed C1–C3, C2–H4; activation energy 86.1 ± 0.5 kcal/mol

FC1=[C:2]([NH2:1])[CH2:3]C1 → FC(C[CH3:3])=[C:2]=[NH:1] (rearrangement): broken N1–H4, C2–C3; formed C3–H4; activation energy 96.8 ± 0.4 kcal/mol

NC1=[C:1]([F:2])[CH2:3][CH2:4]1 → NC1=[C:1]([CH2:3][F:2])[CH2:4]1 (rearrangement): broken C1–F2, C3–C4; formed C1–C4, F2–C3; activation energy 99.3 ± 0.4 kcal/mol

* * *

C[C@@H:1]1[CH2:2][C@@H:3]1[S:4]C(F)=[O:5] → C/[CH:1]=[CH:3]\[CH2:2][O:5]C(F)=[S:4] (rearrangement): broken C1–C2, C3–S4; formed C2–O5; activation energy 59.4 ± 0.6 kcal/mol

C[C@@H:1]1[CH2:2][C@@H:3]1[S:4]C(=O)F → C/[CH:1]=[CH:3]\[CH2:2][S:4]C(=O)F (rearrangement): broken C1–C2, C3–S4; formed C2–S4; activation energy 65.1 ± 2.1 kcal/mol

C[C@H]1[CH2:1][C@H:2]1[S:3]C(F)=[O:4] → CC1[CH:1]=[CH:2]1.FC(=[S:3])[OH:4] (fragmentation): broken C1–H5, C2–S3; formed O4–H5; activation energy 72.2 ± 0.6 kcal/mol

C[C@@H:1]1[CH2:2][C@@H:3]1[S:4][C:5](=O)F → C/[CH:1]=[CH:2]\[CH:3]=[S:4].O=[CH:5]F (fragmentation): broken C1–C3, C2–H6, S4–C5; formed C5–H6; activation energy 83.4 ± 0.6 kcal/mol

* * *

CO/[C:2](Br)=N\C=[CH2:1] → CO[C:2]1(Br)N=C[CH2:1]1 (ring closure (ring of 4)): formed C1–C2; activation energy 48.3 ± 0.5 kcal/mol

Br/C(=N/C=[CH2:1])[O:2][CH3:3] → BrC(/N=C\[CH2:1][CH3:3])=[O:2] ([1,5] shift of a group): broken O2–C3; formed C1–C3; activation energy 55.3 ± 0.5 kcal/mol

C=[CH:1]/N=C(/Br)[O:2][CH3:3] → C=[C:1]=NC(Br)=[O:2].[CH4:3] (loss of methane): broken C1–H4, O2–C3; formed C3–H4; activation energy 69.4 ± 0.5 kcal/mol

C=C/[N:1]=[C:2](/[Br:3])[O:4][CH3:5] → C=C[N:1]([C:2](=[O:4])[CH3:5])[Br:3] (rearrangement): broken C2–Br3, O4–C5; formed N1–Br3, C2–C5; activation energy 70.9 ± 0.6 kcal/mol

* * *

CON(C)[CH:1]([F:2])[SH:3] → CON(C)[CH:1]=[S:3].[FH:2] (loss of hydrogen fluoride): broken C1–F2, S3–H4; formed F2–H4; activation energy 29.4 ± 0.5 kcal/mol

CO[N:1](C)C(F)[SH:2] → CO[NH+:1](C)C(F)[S-:2] ([1,3] hydrogen shift): broken S2–H3; formed N1–H3; activation energy 32.6 ± 0.5 kcal/mol

C[O:1][N:2](C(F)S)[CH3:3] → C[OH:1].FC(S)[N:2]=[CH2:3] (loss of methanol): broken O1–N2, C3–H4; formed O1–H4; activation energy 60.0 ± 0.5 kcal/mol

CO[N:1](C)[CH:2](F)[SH:3] → CO[NH:1]C.F[CH:2]=[S:3] (fragmentation): broken N1–C2, S3–H4; formed N1–H4; activation energy 80.7 ± 0.5 kcal/mol

* * *

O=[C:1]1[C@:2]2(F)[CH2:3][C@:4]12F → O=[C:1]=[C:4](F)[C:2](F)=[CH2:3] (rearrangement): broken C1–C2, C3–C4; activation energy 41.8 ± 0.6 kcal/mol

* * *

CC[CH:1]([CH3:2])[O:3]PF → CC[CH:1]=[CH2:2].FP[OH:3] (fragmentation): broken C1–O3, C2–H4; formed O3–H4; activation energy 60.8 ± 0.5 kcal/mol

C[CH2:1][CH:2](C)[O:3]PF → C/[CH:1]=[CH:2]\C.FP[OH:3] (fragmentation): broken C1–H4, C2–O3; formed O3–H4; activation energy 63.2 ± 0.5 kcal/mol

CC[CH:1](C)[O:2][PH:3]F → CC[CH2:1]C.F[P:3]=[O:2] (fragmentation): broken C1–O2, P3–H4; formed C1–H4; activation energy 73.1 ± 2.1 kcal/mol

CC(C[CH3:1])O[PH:2]F → CC1C[CH2:1][P:2](F)O1.[H:3][H:4] (loss of hydrogen): broken C1–H3, P2–H4; formed C1–P2, H3–H4; activation energy 84.1 ± 0.5 kcal/mol

* * *

C1C[O:2][C@@H:1]2C[C@H]1[PH:3]2 → C(C[OH:2])C1C[CH:1]=[P:3]1 (rearrangement): broken C1–O2, P3–H4; formed O2–H4; activation energy 52.6 ± 0.5 kcal/mol

C1C[C@H:1]2[CH2:2][C@@H:3](O1)[PH:4]2 → C(C[CH:1]=[PH:4])O[CH:3]=[CH2:2] (rearrangement): broken C1–C2, C3–P4; activation energy 53.0 ± 2.1 kcal/mol

C1C[O:3][C@H:2]2P[C@@H]1[CH2:1]2 → C(C[OH:3])C1P[CH:2]=[CH:1]1 (rearrangement): broken C1–H4, C2–O3; formed O3–H4; activation energy 78.7 ± 0.5 kcal/mol

C1C[C@H]2[CH2:1][C@@H:2](O1)[PH:3]2 → C1CC([CH3:1])[P:3]=[CH:2]O1 (rearrangement): broken C1–C2, P3–H4; formed C1–H4; activation energy 93.7 ± 0.5 kcal/mol

* * *

C=C(C)C#C/[N:1]=C/[NH2:2] → C=C(C)C#C[NH:1]C=[NH:2] ([1,3] hydrogen shift): broken N2–H3; formed N1–H3; activation energy 47.2 ± 0.6 kcal/mol

CC(C#C/N=[CH:2]/N)=[CH2:1] → CC(=C=C=N[C:2]N)[CH3:1] ([1,6] hydrogen shift): broken C2–H3; formed C1–H3; activation energy 73.8 ± 0.6 kcal/mol

CC(C#C/N=[CH:2]/N)=[CH2:1] → CC1=C=C=N[CH:2](N)[CH2:1]1 (ring closure (ring of 6)): formed C1–C2; activation energy 78.5 ± 0.6 kcal/mol

* * *

C[NH:1]/N=[C:2](/CCl)[Br:3] → C/[N:1]=N/[C:2]CCl.[BrH:3] (loss of hydrogen bromide): broken N1–H4, C2–Br3; formed Br3–H4; activation energy 42.1 ± 0.5 kcal/mol

C[NH:1]/N=C(\Br)[CH2:2][Cl:3] → C/[N:1]=N/C(Br)=[CH2:2].[ClH:3] (loss of hydrogen chloride): broken N1–H4, C2–Cl3; formed Cl3–H4; activation energy 46.7 ± 0.5 kcal/mol

CN/N=[C:1](\[Br:2])[CH2:3]Cl → CNN=[C:1]=[CH:3]Cl.[BrH:2] (loss of hydrogen bromide): broken C1–Br2, C3–H4; formed Br2–H4; activation energy 50.1 ± 0.5 kcal/mol

CN/[N:1]=C(\Br)[CH2:2]Cl → CN[NH:1]/C(Br)=[CH:2]/Cl ([1,3] hydrogen shift): broken C2–H3; formed N1–H3; activation energy 68.2 ± 0.5 kcal/mol